Lowest calculated barriers found (gas phase, no zero-point energy; products apart; closed-shell steps only)

# N#CC1=CCCC1[N+](=O)[O-]
→ N#CC1=CCCC1ON=O: ΔE 3 ± 3 kJ/mol, barrier 167 ± 3 kJ/mol
→ N#CC1=CCC=C1.O=NO: ΔE 55 ± 3 kJ/mol, barrier 188 ± 3 kJ/mol
→ N#CC1=CCC/C1=[N+](\[O-])O: ΔE 39 ± 3 kJ/mol, barrier 275 ± 3 kJ/mol
→ O=NC1CCC=C1C#[N+][O-]: ΔE 191 ± 3 kJ/mol, barrier 420 ± 9 kJ/mol

---

# O=CC1C=CCC1
→ O[C@@H]1[C@@H]2C=CC[C@H]12: ΔE 70 ± 1 kJ/mol, barrier 194 ± 1 kJ/mol
→ C1=CCC=C1.C=O: ΔE 110 ± 1 kJ/mol, barrier 249 ± 1 kJ/mol
→ O/C=C1\C=CCC1: ΔE 19 ± 1 kJ/mol, barrier 292 ± 1 kJ/mol
→ C=C/C=C(\C)C=O: ΔE 41 ± 1 kJ/mol, barrier 347 ± 8 kJ/mol
→ C=CCCC=C=O: ΔE 74 ± 1 kJ/mol, barrier 365 ± 1 kJ/mol

---

# FCC1CCC=C1C(F)F
→ C=C1CCC=C1C(F)F.F: ΔE 37 ± 3 kJ/mol, barrier 263 ± 3 kJ/mol
→ F/C=C1\[C@@H](CF)CC[C@H]1F: ΔE 30 ± 3 kJ/mol, barrier 280 ± 3 kJ/mol
→ F.F/C=C1\C=CCC1CF: ΔE 70 ± 3 kJ/mol, barrier 335 ± 3 kJ/mol
→ CF.FC(F)C1=CCC=C1: ΔE 94 ± 3 kJ/mol, barrier 342 ± 3 kJ/mol

---

# C/C=C1/CC=NCOC1
→ C=C(CC)C/C=N\C=O: ΔE -29 ± 3 kJ/mol, barrier 211 ± 3 kJ/mol
→ C=NCC/C(C=O)=C/C: ΔE 2 ± 3 kJ/mol, barrier 231 ± 3 kJ/mol

---

# O=C1NCCNN1
→ OC1=NNCCN1: ΔE 50 ± 2 kJ/mol, barrier 202 ± 2 kJ/mol
→ OC1=NCCNN1: ΔE 62 ± 2 kJ/mol, barrier 207 ± 2 kJ/mol
→ N=CCNC(N)=O: ΔE -62 ± 2 kJ/mol, barrier 310 ± 9 kJ/mol
→ OC12NCCN1N2: ΔE 138 ± 2 kJ/mol, barrier 327 ± 2 kJ/mol
→ O=C1NC[CH-]N[NH2+]1: ΔE 328 ± 2 kJ/mol, barrier 333 ± 2 kJ/mol
→ NNCCN=C=O: ΔE 76 ± 2 kJ/mol, barrier 336 ± 2 kJ/mol
→ O=C1N[CH-]C[NH2+]N1: ΔE 316 ± 2 kJ/mol, barrier 341 ± 2 kJ/mol
→ NCCNN=C=O: ΔE 105 ± 2 kJ/mol, barrier 355 ± 2 kJ/mol
→ N=CCNC(=N)O: ΔE -6 ± 2 kJ/mol, barrier 356 ± 2 kJ/mol
→ C=NC(=O)NNC: ΔE 84 ± 2 kJ/mol, barrier 485 ± 2 kJ/mol

---

# FC1=CCC[C@@H]1[C@@H]1CO1
→ OC/C=C1/CCC=C1F: ΔE -56 ± 3 kJ/mol, barrier 260 ± 3 kJ/mol
→ CC(=O)C1CCC=C1F: ΔE -119 ± 3 kJ/mol, barrier 260 ± 9 kJ/mol

---

# CN(C)C1=CCCC1CF
→ C=C1CCC=C1N(C)C.F: ΔE 39 ± 3 kJ/mol, barrier 259 ± 3 kJ/mol
→ CN(C)C1=CCCC(F)C1: ΔE -18 ± 3 kJ/mol, barrier 353 ± 3 kJ/mol
→ CF.CN(C)C1=CCC=C1: ΔE 97 ± 3 kJ/mol, barrier 353 ± 3 kJ/mol
→ CN(C)/C=C/CC/C=C/F: ΔE 84 ± 3 kJ/mol, barrier 416 ± 9 kJ/mol

---

# C=C=C1CC(C)N1C
→ C=NC(C)CC#CC: ΔE -45 ± 2 kJ/mol, barrier 205 ± 2 kJ/mol
→ C=C1/C(=N\C)CC1C: ΔE -80 ± 2 kJ/mol, barrier 215 ± 9 kJ/mol
→ C=CC1=CC(C)N1C: ΔE -39 ± 2 kJ/mol, barrier 358 ± 2 kJ/mol

---

# CC(C)=NOC(=N)C(C)(N)S
→ CC(C)=NOC(=[NH2+])C(C)(N)[S-]: ΔE 59 ± 3 kJ/mol, barrier 85 ± 3 kJ/mol
→ CC(C)=NOC(=N)C(C)([NH3+])[S-]: ΔE 59 ± 3 kJ/mol, barrier 107 ± 3 kJ/mol
→ CC(C)N=O.CC(N)(S)C#N: ΔE 128 ± 3 kJ/mol, barrier 243 ± 3 kJ/mol
→ [CH2-]C([NH3+])(S)C(=N)ON=C(C)C: ΔE 265 ± 3 kJ/mol, barrier 285 ± 3 kJ/mol

---

# CC(=N)CN1CC1
→ CC/N=C/C(C)=N: ΔE -87 ± 2 kJ/mol, barrier 275 ± 9 kJ/mol
→ C1=NC1.C=C(C)N: ΔE 125 ± 2 kJ/mol, barrier 275 ± 2 kJ/mol
→ C/C(N)=C\N1CC1: ΔE 18 ± 2 kJ/mol, barrier 363 ± 2 kJ/mol
→ C.N#CCN1CC1: ΔE 27 ± 2 kJ/mol, barrier 423 ± 2 kJ/mol

---

# CCC(COC)C(Br)=C=O
→ COC[C@@H]1CCC(=O)[C@@H]1Br: ΔE -110 ± 3 kJ/mol, barrier 260 ± 3 kJ/mol
→ C/C=C/COC.OC#CBr: ΔE 251 ± 3 kJ/mol, barrier 323 ± 3 kJ/mol
→ CCC(=O)/C(Br)=C\COC: ΔE -32 ± 3 kJ/mol, barrier 344 ± 3 kJ/mol
→ C.CCC(C=O)C(Br)=C=O: ΔE 4 ± 3 kJ/mol, barrier 389 ± 9 kJ/mol

---

# C=C(C(O)COC)N(C)OC
→ C/N=C(\C)C(O)COC.C=O: ΔE -122 ± 3 kJ/mol, barrier 150 ± 4 kJ/mol
→ C=C=NC.CO.COCC=O: ΔE 23 ± 3 kJ/mol, barrier 230 ± 3 kJ/mol
→ COC[C@@]1(O)C[C@@H]1N(C)OC: ΔE 33 ± 3 kJ/mol, barrier 321 ± 3 kJ/mol